Ring closure (ring of 4), calculated barrier (electronic energies, gas phase; closed-shell steps only)

(barrier; kcal/mol)
- C=C=C(C(=C)Cl)[SiH](C)S → C=C1CC(Cl)=C1[SiH](C)S: 34.2 ± 0.6
- C/N=N\C(=S)O[SiH3] → CN1N=C(O[SiH3])S1: 37.9 ± 2.1
- S=C/C=C1/CCS1 → C1=CC2(CCS2)S1: 37.9 ± 0.5
- C=C(SC)/C(S)=C(\C)CC → CCC1(C)CC(SC)=C1S: 38.9 ± 0.7
- C=C/C(=C/C)C(=O)SC → CSC(=O)C1=CCC1C: 39.4 ± 0.6
- C/C=C(/C=C(\C)CC)CCO → CC[C@]1(C)C=C(CCO)[C@H]1C: 41.2 ± 0.5
- C=N/C=C(/C)[C@H]1O[C@@H]1C → C[C@H]1O[C@@H]1[C@]1(C)C=NC1: 43.5 ± 0.6
- CC(=O)/C=C/C(C)Br → CC1=C[C@H]([C@H](C)Br)O1: 50.5 ± 0.6
- N#CC1=C=NC(O)=N1 → OC1=NC2=C=NC2=N1: 56.8 ± 2.1
- CSC(=N)/C=C\N → CSC1=CC(N)N1: 63.2 ± 0.5